Computed reactions, easiest found (gas phase, no zero-point energy; reactants and products apart)

Start: C=C(C(C)=O)C(C)=O
- CC(=O)C1=C(C)OC1: activation energy 2.00 ± 0.01 eV, ΔE = 0.82 ± 0.01 eV
- C=C=C(C)OC(C)=O: activation energy 2.53 ± 0.02 eV, ΔE = 0.81 ± 0.01 eV
- C=C1OC(C)(O)C1=C: activation energy 2.68 ± 0.01 eV, ΔE = 1.05 ± 0.01 eV
- C=C(O)C(=C)C(C)=O: activation energy 2.93 ± 0.01 eV, ΔE = 0.36 ± 0.01 eV
- CC(=O)C1=CC1(C)O: activation energy 3.07 ± 0.01 eV, ΔE = 1.82 ± 0.01 eV
Start: C/C(N)=C(\O)CC=N
- CC(=N)[C@@]1(O)C[C@H]1N: activation energy 1.07 ± 0.02 eV, ΔE = 0.37 ± 0.02 eV
- CC(=N)/C(O)=C\CN: activation energy 2.34 ± 0.02 eV, ΔE = -0.08 ± 0.02 eV
- C=C(O)C(C)=N.C=N: activation energy 2.71 ± 0.09 eV, ΔE = 0.68 ± 0.02 eV
- CC(N)=C=CC=N.O: activation energy 3.18 ± 0.03 eV, ΔE = 1.06 ± 0.02 eV
- C=C([NH3+])[C-](O)CC=N: activation energy 3.27 ± 0.02 eV, ΔE = 2.68 ± 0.03 eV
Start: C=CN1CC[C@@](S)(Cl)[C@@H]1F
- C=CN1CCC(=S)C1F.Cl: activation energy 2.00 ± 0.03 eV, ΔE = 0.66 ± 0.03 eV
- C=CN1CC=C(S)C1F.Cl: activation energy 2.15 ± 0.03 eV, ΔE = 0.66 ± 0.03 eV
- C=C[C@@](S)(Cl)[C@H](F)/N=C\C: activation energy 3.32 ± 0.03 eV, ΔE = 0.79 ± 0.03 eV
- C=C[NH+]1C[CH-]C(S)(Cl)C1F: activation energy 3.70 ± 0.03 eV, ΔE = 3.60 ± 0.03 eV
- C=CN(CC)C(F)C(=S)Cl: activation energy 3.72 ± 0.03 eV, ΔE = 0.82 ± 0.03 eV
Start: C=C(CC)CC(N)Cl
- C=C(CC)CC=N.Cl: activation energy 1.08 ± 0.02 eV, ΔE = 0.78 ± 0.02 eV
- C=C(/C=C\N)CC.Cl: activation energy 1.24 ± 0.02 eV, ΔE = 0.69 ± 0.03 eV
- C=C(C)CC.N=CCl: activation energy 2.40 ± 0.02 eV, ΔE = 0.91 ± 0.02 eV
Start: C/C=N/C(=C\NC)CO
- CC/N=C(\C=N\C)CO: activation energy 1.59 ± 0.03 eV, ΔE = 0.05 ± 0.03 eV
- C/C=N/C=C\NC.C=O: activation energy 3.18 ± 0.03 eV, ΔE = 0.91 ± 0.03 eV
Start: C#CF.ClN1CCS1
- [CH-]=C(F)[N+]1(Cl)CCS1: activation energy 0.92 ± 0.02 eV, ΔE = 0.58 ± 0.02 eV